Computed activation energies (gas phase, electronic energies; from a machine-learned potential)

C/N=C/C(C=O)C(C)C

| product | barrier (kcal/mol) | kind |
|---|---|---|
| CN/C=C(\C=O)C(C)C | 54 ± 1 | [1,3] hydrogen shift |
| C/N=C/C=C/O.C=CC | 54 ± 1 | loss of propene |
| C/N=C/C=C=O.CCC | 83 ± 2 |  |